Calculated relative energies of isomers, kcal/mol (gas phase, electronic energies; best shapes found; ±0.6 kcal/mol)

| isomer | energy |
|---|---|
| CP1SC1C#N | 0.0 |
| CP(C#N)C=S | 15.0 |
| CPC(=S)C#N | 20.3 |
| C=PC(S)C#N | 25.0 |
| C=PSC=C=N | 36.0 |

| isomer | energy |
|---|---|
| C[B-]1=[PH]=[O+]CC1 | 0.0 |
| C1C[BH-]2C[PH]2=[O+]1 | 0.1 |
| CP1=[BH-]CC[O+]=1 | 5.3 |
| CP1[BH2-]CC=[O+]1 | 28.5 |
| C=PBCCO | 36.4 |

| isomer | energy |
|---|---|
| C=NC(=C\O)/C(O)=C(\C)Cl | 0.0 |
| C/N=C(C=O)/C(O)=C(\C)Cl | 2.1 |
| C=NC1=C(O)[C@@](C)(Cl)[C@@H]1O | 8.1 |
| C=[NH+]C(=C\[O-])/C(O)=C(\C)Cl | 9.3 |

| isomer | energy |
|---|---|
| CC(=O)N1CCS(=O)(=O)CC1 | 0.0 |
| C=CS(=O)(=O)CCNC(C)=O | 15.9 |
| CC(=O)NC[C@@H]1[C@H](C)S1(=O)=O | 30.2 |
| C=CS(=O)(O)=CCNC(C)=O | 54.4 |

| isomer | energy |
|---|---|
| F/N=C1\N=C[C@@H](Cl)C[C@H]1F | 0.0 |
| F[C@@H]1CC=CN2N(Cl)[C@]12F | 19.2 |
| FC1CC=CN=C1N(F)Cl | 32.9 |
| FC1C=NC(N(F)Cl)=CC1 | 33.5 |
| F[C@@H]1C=CC=N[C@H]1N(F)Cl | 33.6 |
| FC1=C(N(F)Cl)N=CCC1 | 35.1 |
| F[C@@H]1C=CC=N[C@@H]1N(F)Cl | 35.5 |

| isomer | energy |
|---|---|
| Nc1cccsc1=O | 0.0 |
| N=C1CC=CSC1=O | 16.3 |
| N=c1ccc[s+][c-]1O | 28.5 |
| N=C(C=O)/C=C\C=S | 41.7 |
| OC12N=C1CC=CS2 | 58.0 |
| N#CC/C=C\S[C]O | 66.4 |
| O=C=C1CC(C=S)N1 | 67.6 |
| [NH-]c1ccc[sH+]c1=O | 70.0 |